Computed reactant, transition state and product (electronic energies, gas phase; from a machine-learned potential, ±0.02 eV)

COC(C)SC(C)=O → C=COC.CC(O)=S

18
reactant, positions in Å
C -2.05 0.27 1.58
O -1.75 0.26 0.20
C -0.94 -0.81 -0.20
C -0.97 -0.90 -1.71
S 0.76 -0.74 0.50
C 1.47 0.72 -0.24
C 2.91 0.92 0.18
O 0.89 1.45 -1.00
H -1.16 0.48 2.17
H -2.47 -0.69 1.89
H -2.78 1.06 1.73
H -1.31 -1.74 0.25
H -0.35 -1.73 -2.04
H -0.60 0.02 -2.14
H -2.00 -1.06 -2.03
H 3.04 0.70 1.24
H 3.19 1.95 -0.03
H 3.54 0.25 -0.39

18
transition state, 1.80 eV above the reactant
C -2.41 -0.32 1.74
O -2.28 -0.05 0.33
C -1.42 -0.76 -0.33
C -1.09 -0.42 -1.64
S 0.88 -0.02 1.14
C 1.71 0.62 -0.20
C 3.17 0.95 -0.07
O 1.19 0.85 -1.33
H -1.64 0.23 2.26
H -2.31 -1.39 1.92
H -3.40 0.02 2.02
H -1.05 -1.66 0.14
H -0.78 -1.26 -2.26
H -0.00 0.22 -1.46
H -1.74 0.31 -2.11
H 3.52 0.78 0.94
H 3.32 1.99 -0.36
H 3.74 0.32 -0.77

18
product, 0.83 eV relative to the reactant
C -2.44 -0.42 1.40
O -2.14 -0.13 0.04
C -1.51 -1.14 -0.60
C -1.22 -1.07 -1.91
S 1.42 -0.24 1.48
C 1.85 0.70 0.22
C 2.98 1.68 0.23
O 1.23 0.71 -0.96
H -1.54 -0.71 1.94
H -3.19 -1.20 1.47
H -2.84 0.50 1.83
H -1.22 -1.99 0.01
H -0.71 -1.90 -2.37
H 0.49 0.07 -0.95
H -1.52 -0.22 -2.50
H 3.50 1.66 1.18
H 2.60 2.68 0.03
H 3.67 1.43 -0.58

Changing bonds at start, saddle and product (Å; atoms numbered as listed): C3–S5 1.84, 2.82, 3.70; C4–H14 1.08, 1.27, 2.27; O8–H14 2.36, 1.36, 0.97


NC(Cl)(CCl)CC[SiH3] → Cl.N/C(=C\Cl)CC[SiH3] (loss of hydrogen chloride)

19
reactant, positions in Å
N 1.61 0.62 -1.06
C 0.40 -0.10 -1.17
Cl -0.87 0.82 -2.18
C 0.63 -1.42 -1.87
Cl 1.44 -1.25 -3.45
C -0.23 -0.36 0.20
C -0.49 0.89 1.03
Si -1.34 0.50 2.65
H 2.06 0.74 -1.96
H 1.47 1.53 -0.65
H -0.32 -1.93 -2.04
H 1.28 -2.04 -1.25
H 0.45 -1.02 0.73
H -1.16 -0.90 0.03
H 0.45 1.40 1.26
H -1.11 1.59 0.47
H -1.63 1.74 3.39
H -2.60 -0.22 2.39
H -0.47 -0.37 3.48

19
transition state, 1.11 eV above the reactant
N 1.48 0.72 -1.25
C 0.79 -0.35 -0.95
Cl -2.12 0.02 -2.14
C 0.49 -1.33 -1.94
Cl 1.44 -1.26 -3.41
C 0.12 -0.47 0.38
C -0.23 0.85 1.05
Si -1.15 0.60 2.66
H 1.89 0.80 -2.16
H 1.48 1.51 -0.63
H -0.66 -0.86 -2.15
H 0.36 -2.34 -1.58
H 0.78 -1.08 1.01
H -0.79 -1.05 0.20
H 0.67 1.44 1.28
H -0.86 1.43 0.37
H -1.49 1.91 3.25
H -2.37 -0.18 2.42
H -0.28 -0.14 3.60

19
product, 0.56 eV relative to the reactant
N 1.84 0.53 -1.09
C 0.91 -0.47 -0.90
Cl -1.92 1.12 -2.49
C 0.54 -1.33 -1.87
Cl 1.19 -1.22 -3.47
C 0.34 -0.61 0.49
C -0.33 0.67 1.02
Si -1.26 0.37 2.61
H 2.08 0.73 -2.04
H 1.72 1.35 -0.52
H -1.05 0.20 -2.23
H -0.12 -2.16 -1.70
H 1.15 -0.90 1.16
H -0.38 -1.43 0.47
H 0.42 1.45 1.20
H -1.03 1.06 0.28
H -1.93 1.61 3.05
H -2.28 -0.68 2.39
H -0.33 -0.08 3.67

Changing bonds at start, saddle and product (Å; atoms numbered as listed): C2–Cl3 1.86, 3.17, 3.61; C4–H11 1.08, 1.26, 2.23; Cl3–H11 2.80, 1.71, 1.29


CC1(C)NSCCS1 → CC(C)=NSCCS

19
reactant, positions in Å
C 0.30 0.93 -1.52
C 0.57 -0.24 -0.59
C 1.80 -1.02 -1.05
N -0.55 -1.17 -0.60
S -2.06 -0.61 -0.06
C -1.71 -0.03 1.61
C -0.60 1.01 1.65
S 1.00 0.35 1.11
H 1.17 1.58 -1.56
H -0.56 1.51 -1.19
H 0.08 0.54 -2.52
H 1.97 -1.88 -0.41
H 2.68 -0.38 -1.02
H 1.64 -1.36 -2.07
H -0.30 -2.02 -0.11
H -2.65 0.41 1.96
H -1.46 -0.88 2.26
H -0.87 1.87 1.04
H -0.43 1.35 2.67

19
transition state, 2.03 eV above the reactant
C 1.93 -1.11 -0.92
C 0.53 -0.59 -0.92
C 0.13 0.39 -1.95
N -0.31 -1.11 -0.09
S -1.94 -0.63 0.14
C -1.74 0.30 1.68
C -0.60 1.31 1.66
S 1.05 0.57 1.86
H 2.12 -1.73 -0.05
H 2.61 -0.27 -0.91
H 2.09 -1.69 -1.83
H -0.77 0.92 -1.67
H 0.95 1.10 -2.09
H -0.04 -0.12 -2.90
H 0.12 -1.55 0.73
H -1.61 -0.41 2.50
H -2.73 0.77 1.78
H -0.68 1.91 0.75
H -0.78 2.00 2.49

19
product, 0.48 eV relative to the reactant
C 1.95 -0.96 -1.55
C 0.57 -0.42 -1.35
C -0.18 0.09 -2.55
N 0.10 -0.42 -0.16
S -1.47 0.20 0.06
C -1.60 0.03 1.85
C -0.79 1.05 2.65
S 0.92 0.55 2.98
H 2.37 -1.29 -0.61
H 2.60 -0.18 -1.98
H 1.94 -1.79 -2.26
H -0.44 1.14 -2.40
H 0.40 -0.02 -3.46
H -1.12 -0.46 -2.66
H 1.18 0.15 1.73
H -1.35 -0.99 2.13
H -2.67 0.19 2.03
H -0.82 2.02 2.16
H -1.24 1.17 3.64

Changing bonds at start, saddle and product (Å; atoms numbered as listed): C2–S8 1.85, 3.06, 4.45; N4–H15 1.01, 1.02, 2.25; S8–H15 2.97, 2.58, 1.34